Calculated barriers (electronic energies, gas phase; machine-learned potential)

From CCB1NN1
* CC[B-]1=N[NH2+]1, barrier 34.0 ± 0.4 kcal/mol
* CCNB=N, barrier 39.7 ± 2.0 kcal/mol
* CC[BH-]1N=[NH+]1, barrier 56.9 ± 0.4 kcal/mol
* CC1NB1N, barrier 62.4 ± 2.0 kcal/mol
* NNB1CC1, barrier 65.9 ± 0.4 kcal/mol
* CC=BNN, barrier 75.4 ± 0.4 kcal/mol